Easiest reactions found, calculated (gas phase, electronic energies; relative to separate molecules; products in contact; closed-shell steps only; machine-learned potential)

{
 "reactant": "CC(=N)/C(S)=C(/O)Cl",
 "reactions_kj_mol": [
  {
   "product": "N=C1C[C@@]1(S)[C@H](O)Cl",
   "reaction_energy": 91,
   "barrier": 309,
   "error": 9
  }
 ]
}

---

{
 "reactant": "CCSCCO.O=C1SNC1=S",
 "reactions_kj_mol": [
  {
   "product": "CCSCCOC(=O)C(=S)NS",
   "reaction_energy": -125,
   "barrier": 60,
   "error": 4
  },
  {
   "product": "CCSCCOSC1=C(O)SN1",
   "reaction_energy": 82,
   "barrier": 178,
   "error": 4,
   "type": "addition"
  },
  {
   "product": "CCSC(CO)C(=O)C(=S)NS",
   "reaction_energy": -101,
   "barrier": 201,
   "error": 4
  },
  {
   "product": "CC/[S+]=C/CO.OC1=C([S-])NS1",
   "reaction_energy": 197,
   "barrier": 202,
   "error": 9,
   "type": "hydrogen transfer between molecules"
  },
  {
   "product": "CCSCCOC(=O)SNC=S",
   "reaction_energy": -138,
   "barrier": 248,
   "error": 4
  }
 ]
}